Isomers by computed energy, kcal/mol (electronic energies, gas phase; best shapes found; from a machine-learned potential)

| isomer | energy |
|---|---|
| CC(=N)Cc1cccs1 | 0.0 |
| C/C(N)=C\c1cccs1 | 0.5 ± 0.6 |
| CC(=N)CC=C=CC=S | 47.8 ± 0.6 |
| C=C([NH-])CC1C=CC=[S+]1 | 63.0 ± 2.1 |

| isomer | energy |
|---|---|
| C=C=C(O)C(=O)CC | 0.0 |
| C=C=C(O)C1(O)CC1 | 27.4 ± 0.3 |
| CC1=C(O)C2(CC2)O1 | 30.4 ± 0.3 |